Calculated reactions, lowest barriers found (gas phase, electronic energies; relative to separate molecules; products apart, ions in contact; closed-shell steps only; machine-learned potential)

product, barrier, reaction energy (eV)

# CC1COCC=CO1
C/C=C/OCCC=O	2.24 ± 0.02	-0.02 ± 0.01
C=CCOCCC=O	2.24 ± 0.01	0.20 ± 0.01
C/C=C\OCCC=O	2.27 ± 0.01	0.01 ± 0.01
C=CCOC/C=C\O	2.89 ± 0.01	0.41 ± 0.01
C[C@H]1COC[C@H]1C=O	3.12 ± 0.09	-0.58 ± 0.01  ([1,3] shift of a group)
C=C(C)O/C=C\CO	3.23 ± 0.01	0.32 ± 0.01

# CC/N=C(/CC)C(C)NC
C/C=C(\NCC)C(C)NC	2.90 ± 0.03	0.14 ± 0.03  ([1,3] hydrogen shift)
C/C=N/C.CC/C=N\CC	3.31 ± 0.03	0.76 ± 0.03
C.C/C=N/C(=C\NC)CC	3.42 ± 0.09	0.55 ± 0.03  (loss of methane)

# O=C1[BH2-]N(/[S+]=C2\C=CC2CCl)C1
O=C1[BH2-][N+](S[C@]23C[C@@H]2[C@@H]3CCl)=C1	2.11 ± 0.04	0.11 ± 0.04

# COC1=CO[C@H](N)[C@H]1C
CO/C(=C/O)C(C)C=N	2.37 ± 0.03	0.55 ± 0.03
CO/C(C=O)=C/C(C)N	2.79 ± 0.03	0.34 ± 0.03
COc1cocc1C.N	3.07 ± 0.03	0.16 ± 0.03  (loss of ammonia)
CO[C@H]1[C@H]2O[C@H](N)[C@@]12C	3.54 ± 0.09	1.37 ± 0.03
CC/C(=C\OC=N)OC	4.30 ± 0.03	0.34 ± 0.03

# C=CC(F)(F)F.FCC12CP1N2
FCC12CP1N2CCC(F)(F)F	1.79 ± 0.04	-0.91 ± 0.04  (addition)

# O=C(CCO)CB(O)O
C=C(O)CB(O)O.C=O	1.99 ± 0.03	1.45 ± 0.03  (loss of formaldehyde)
OCC/C(O)=C/B(O)O	2.89 ± 0.03	0.21 ± 0.03  ([1,3] hydrogen shift)
OC/C=C(\O)CB(O)O	3.33 ± 0.03	0.47 ± 0.03  ([1,3] hydrogen shift)
CB(O)O.O=C1CCO1	3.78 ± 0.03	0.74 ± 0.03
CCO.O=C=CB(O)O	4.12 ± 0.03	0.92 ± 0.03  (loss of ethanol)
C=C=O.C=O.CB(O)O	4.16 ± 0.03	2.22 ± 0.03
C=O.CC(=O)CB(O)O	4.16 ± 0.03	0.75 ± 0.03  (loss of formaldehyde)

# C#CC(C)/C=C/C
C=C[C@H]1C(=C)[C@@H]1C	2.34 ± 0.01	0.19 ± 0.01
CC1=CC(C)C=C1	2.88 ± 0.01	-1.52 ± 0.01
C#CC.C=C=CC	2.98 ± 0.01	1.49 ± 0.01

# CC1(CS)CCC(=O)C1
C[C@]12CC[C@](O)(C1)SC2	2.23 ± 0.03	-0.10 ± 0.03
CC1(C)CCC(=O)SC1	3.09 ± 0.03	-0.30 ± 0.03
C=C(O)CC/C(C)=C\S	3.10 ± 0.03	1.12 ± 0.03
CC1(CS)C=C(O)CC1	3.27 ± 0.03	0.44 ± 0.03  ([1,3] hydrogen shift)
C=S.CC1CCC(=O)C1	3.43 ± 0.03	1.21 ± 0.03
CCC(C)(C=C=O)CS	3.85 ± 0.03	1.01 ± 0.03
CCC1(C)CSC(=O)C1	3.87 ± 0.09	-0.40 ± 0.03
CCC1(S)CCC(=O)C1	3.94 ± 0.03	-0.01 ± 0.03

# CC(C)C#CC(N)=O
CC(C)C#CC(=N)O	1.99 ± 0.02	0.47 ± 0.02  ([1,3] hydrogen shift)
CC(C)=C=C=C=O.N	3.10 ± 0.02	1.69 ± 0.02  (loss of ammonia)
C#CC(C)C.N=C=O	3.13 ± 0.02	0.68 ± 0.02  (loss of isocyanic acid)

# CC[C@](C)(OC)O[C@H](C)N
CC=N.CCC(C)(O)OC	2.51 ± 0.03	0.63 ± 0.03

# C=CN(C)/C(=C/NC)PC
C=C[NH+](C)/C(=C/NC)[P-]C	2.19 ± 0.03	2.00 ± 0.03  ([1,3] hydrogen shift)
C.C=CN(C)C(=P)/C=N/C	2.49 ± 0.03	0.54 ± 0.03  (loss of methane)
C=CN(C)C(/C=N/C)PC	2.70 ± 0.03	-0.03 ± 0.03  ([1,3] hydrogen shift)
C=CN(C)C1=[PH](C)N(C)C1	3.17 ± 0.09	1.90 ± 0.03
CN[C@H]1C[C@H](C)N=C1PC	3.36 ± 0.03	-1.14 ± 0.03

# CCC(S)C(=O)C(N)(N)Cl
CCC(S)C(=O)C(N)=[NH2+].[Cl-]	0.34 ± 0.03	-0.33 ± 0.03  (dissociation)
C/C=C/C(=O)C(N)(N)Cl.S	2.89 ± 0.09	0.79 ± 0.03  (loss of hydrogen sulfide)